Easiest reactions found, calculated (electronic energies, gas phase; reactants and products apart; closed-shell steps only; machine-learned potential)

Start: O=C(O)CSSCOc1ccccc1
  O=C(O)C=S.SCOc1ccccc1   activation energy 62.1 ± 1.0 kcal/mol; reaction energy +31.7 ± 1.0 kcal/mol
  O.O=C=CSSCOc1ccccc1   activation energy 76.6 ± 1.0 kcal/mol; reaction energy +35.1 ± 1.0 kcal/mol  (loss of water)
  CSSCOc1ccccc1.O=C=O   activation energy 77.7 ± 1.0 kcal/mol; reaction energy -6.4 ± 1.0 kcal/mol  (loss of carbon dioxide)
  O=CSSCC(=O)O.c1ccccc1   activation energy 101.0 ± 1.0 kcal/mol; reaction energy +2.4 ± 1.0 kcal/mol


Start: CN(C)C/N=C(/N)C#CN
  CN(C)/C=N/C(N)=C=CN   activation energy 32.2 ± 0.7 kcal/mol; reaction energy -7.9 ± 0.7 kcal/mol  ([1,5] hydrogen shift)
  C=NC.C=NC(N)C#CN   activation energy 64.8 ± 0.7 kcal/mol; reaction energy +33.5 ± 0.7 kcal/mol
  CN(C)C/N=C(/N)C=C=N   activation energy 74.5 ± 0.7 kcal/mol; reaction energy -13.0 ± 0.7 kcal/mol
  C#CN.CN(C)CN=C=N   activation energy 78.9 ± 0.7 kcal/mol; reaction energy +25.5 ± 0.7 kcal/mol
  CN(C)C1NC(N)=C=C1N   activation energy 93.6 ± 0.7 kcal/mol; reaction energy -4.4 ± 0.7 kcal/mol


Start: O=CCSSCC(F)F
  FC(F)CS.O=CC=S   activation energy 61.3 ± 0.6 kcal/mol; reaction energy +27.6 ± 0.6 kcal/mol
  O/C=C\SSCC(F)F   activation energy 65.7 ± 0.6 kcal/mol; reaction energy +3.1 ± 0.6 kcal/mol  ([1,3] hydrogen shift)
  F.O=CCSS/C=C/F   activation energy 69.9 ± 0.6 kcal/mol; reaction energy +19.5 ± 0.6 kcal/mol  (loss of hydrogen fluoride)
  O=CCSSC(F)CF   activation energy 76.6 ± 0.6 kcal/mol; reaction energy +9.0 ± 0.6 kcal/mol


Start: C#COCC#CC(=C)S
  C=C=C(C=C=O)C(=C)S   activation energy 21.1 ± 0.6 kcal/mol; reaction energy -45.6 ± 0.7 kcal/mol  ([3,3] sigmatropic shift)
  C#COCC#CC(C)=S   activation energy 55.7 ± 0.6 kcal/mol; reaction energy -4.2 ± 0.6 kcal/mol  ([1,3] hydrogen shift)
  C#COC/C=C1/SC1=C   activation energy 63.4 ± 2.1 kcal/mol; reaction energy -2.6 ± 0.6 kcal/mol
  C#COC=C=C=C(C)S   activation energy 68.4 ± 0.6 kcal/mol; reaction energy +5.1 ± 0.6 kcal/mol  ([1,5] hydrogen shift)


Start: CSN=C=O.PC(=S)C1=CN1
  C[S+]1N=C([O-])C2NC21C(P)=S   activation energy 3.8 ± 0.8 kcal/mol; reaction energy -44.5 ± 0.8 kcal/mol  ([3+2] cycloaddition)
  CS/N=C(\[O-])C1[NH+]=C1C(P)=S   activation energy 13.3 ± 0.8 kcal/mol; reaction energy -16.9 ± 2.1 kcal/mol  (addition)
  CS/N=C(\O)C1(C(P)=S)C=N1   activation energy 13.8 ± 0.8 kcal/mol; reaction energy -40.2 ± 0.8 kcal/mol  (addition)
  CSN1C(=O)SC(P)=C2NC21   activation energy 15.8 ± 0.8 kcal/mol; reaction energy -49.8 ± 0.8 kcal/mol  ([4+2] cycloaddition)


Start: C=C1OCN(C)C1=C=O
  CN1COC2=C1C(=O)C2   activation energy 33.0 ± 0.6 kcal/mol; reaction energy +10.4 ± 0.6 kcal/mol  (ring closure (ring of 4))
  C=c1oc[n+](C)/c1=C/[O-]   activation energy 54.4 ± 0.7 kcal/mol; reaction energy -4.3 ± 0.6 kcal/mol  ([1,4] hydrogen shift)


Start: N#CCC([O-])c1ccc(C(F)(F)F)cc1
  N#CC(C[O-])c1ccc(C(F)(F)F)cc1   activation energy 81.0 ± 1.1 kcal/mol; reaction energy +5.8 ± 1.1 kcal/mol


Start: CP(C)CSSC[Si](C)(C)C
  CP(C)C=S.C[Si](C)(C)CS   activation energy 67.1 ± 0.8 kcal/mol; reaction energy +28.4 ± 0.8 kcal/mol
  CP(C)CSC(S)[Si](C)(C)C   activation energy 84.8 ± 2.2 kcal/mol; reaction energy +5.1 ± 0.8 kcal/mol
  C.C=[Si](C)CSSCP(C)C   activation energy 96.8 ± 0.8 kcal/mol; reaction energy +53.6 ± 0.8 kcal/mol  (loss of methane)